[1,3] hydrogen shift: 6 computed examples (electronic energies, gas phase; closed-shell steps only; from a machine-learned potential, ±0.6 kcal/mol)

reaction energy, barrier in kcal/mol
CC(O)=C(N)N>>C/C(O)=C(\[NH-])[NH3+]  44.9  55.8
C=C(C)/N=N/CC>>C=C(C)N/N=C/C  -1.8  65.3
C/N=C1\C[C@@H](C)SC[C@H]1C>>CNC1=C(C)CSC(C)C1  4.2  71.2
CCCC(=O)C(O)CF>>CCC/C(O)=C(\O)CF  12.2  74.5
O/N=c1\ccnns1>>O=NC1C=CN=NS1  22.7  81.3
CC1=C/C(=C/Cl)C1>>CC1=CC(CCl)=C1  34.8  89.7